Calculated reactions, lowest barriers found (gas phase, no zero-point energy; products apart)

Reactions of C=C=C(NC)OCCC
* C=CC.C=CC(=O)NC, reaction energy -1.15 ± 0.03 eV; barrier 1.63 ± 0.03 eV  (loss of propene)
* C=C/C(=N/C)OCCC, reaction energy -1.00 ± 0.03 eV; barrier 1.99 ± 0.03 eV  ([1,3] hydrogen shift)
* CC#CNC.CCC=O, reaction energy 0.35 ± 0.03 eV; barrier 2.22 ± 0.03 eV
* CCCOC1=C(C)N1C, reaction energy 1.46 ± 0.03 eV; barrier 2.52 ± 0.03 eV
* C=C=C(O)NC.C=CC, reaction energy 0.64 ± 0.03 eV; barrier 2.97 ± 0.03 eV  (loss of propene)


Reactions of C=C(N)C(C)(C)C(O)(Br)CC
* Br.C=C(N)C(C)(C)C(=O)CC, reaction energy 0.27 ± 0.04 eV; barrier 1.00 ± 0.04 eV  (loss of hydrogen bromide)
* CC1(C)[C-]([NH3+])CCCC1(O)Br, reaction energy 1.86 ± 0.03 eV; barrier 3.75 ± 0.03 eV
* C=C(N)C(C)(C)C(=O)Br.CC, reaction energy 0.27 ± 0.03 eV; barrier 3.81 ± 0.03 eV  (loss of ethane)


Reactions of CC1=C=C(F)C(O)=N1
* C=C1C=C(F)C(O)=N1, reaction energy -2.95 ± 0.09 eV; barrier 1.22 ± 0.09 eV  ([1,3] hydrogen shift)
* CC1=C=C(F)C(=O)N1, reaction energy -0.97 ± 0.09 eV; barrier 1.50 ± 0.09 eV  ([1,3] hydrogen shift)


Reactions of C/C=C(/C)CC(F)CCC=O
* CC[C@]1(C)C[C@H](F)CC=CO1, reaction energy -0.04 ± 0.03 eV; barrier 2.17 ± 0.03 eV
* C/C=C(C)\C=C\CCC=O.F, reaction energy 0.49 ± 0.03 eV; barrier 2.66 ± 0.03 eV  (loss of hydrogen fluoride)
* C/C=C(/C)C/C=C/CC=O.F, reaction energy 0.72 ± 0.03 eV; barrier 2.70 ± 0.03 eV  (loss of hydrogen fluoride)
* C=C(C)CC.O=CC/C=C\F, reaction energy 1.22 ± 0.03 eV; barrier 2.85 ± 0.03 eV
* C/C=C(/C)CC(F)C/C=C/O, reaction energy 0.39 ± 0.03 eV; barrier 3.13 ± 0.03 eV  ([1,3] hydrogen shift)